Loss of hydrogen bromide: 10 computed examples (electronic energies, gas phase; products apart; closed-shell steps only; machine-learned potential, ±0.03 eV)

reaction energy, barrier in eV
- CC(Br)(CN)CSC#CO → Br.C/C(=C\SC#CO)CN: 0.96, 2.12
- C[C@]1(Br)CC[C@@H]1F → Br.CC1=CCC1F: 1.10, 2.50
- C[C@]1(Br)CC[C@@H]1F → Br.C=C1CCC1F: 1.14, 2.48
- CC(Br)(CN)CSC#CO → Br.C/C(=C\N)CSC#CO: 0.71, 2.19
- C[C@H]1S[C@@H](CCBr)C1=N → Br.C=C[C@@H]1S[C@H](C)C1=N: 0.93, 2.60
- CCC(Br)C(=O)C(C)C → Br.C/C=C\C(=O)C(C)C: 0.87, 2.47
- CCC(C)(Br)PC → Br.C/C=C(\C)PC: 0.89, 2.17
- C[C@H]1CC(Br)C[C@H](C)S1 → Br.C[C@H]1C=CC[C@H](C)S1: 0.97, 2.43
- C[C@]1(Br)CC[C@@H]1F → Br.CC1=C(F)CC1: 1.05, 2.52
- CC(Br)(CN)CSC#CO → Br.C=C(CN)CSC#CO: 1.00, 2.16